Loss of bromide: 6 computed examples (electronic energies, gas phase; products in contact; closed-shell steps only; machine-learned potential, ±0.7 kcal/mol)

barrier, reaction energy in kcal/mol
C[C@H]1[C@H](Br)[C@@]1(N)C#CBr>>C/C=C/C(=[NH2+])C#CBr.[Br-]  23.8  -6.4
CNC(C)(Br)C(=O)N(C)C>>C/N=C(\C)C(=O)[NH+](C)C.[Br-]  26.3  +14.9
C=COC(C)(Br)CC(C)=N>>C=CO/C(C)=C\C(C)=[NH2+].[Br-]  38.4  +8.5
CN1CC(Br)(Br)CC1N>>C=C(Br)CN(C)C=[NH2+].[Br-]  55.8  +2.5
C[C@H]1[C@H](Br)[C@@]1(N)C#CBr>>CC1=CC1([NH3+])C#CBr.[Br-]  77.3  +25.2
CC[C@H]1C[C@@H](C)[C@@](Cl)(Br)O1>>CCC1CC(C)=C(Cl)[OH+]1.[Br-]  90.9  +61.6